Isomers, calculated energies in kcal/mol (electronic energies, gas phase; best shapes found; ±0.6 kcal/mol)

C#CCC(=O)CON  0.0
C#C/C=C(/O)CON  3.4
C#CC/C(O)=C/ON  7.4
NOCC1C=C=CO1  41.8

CC[C@H]1OC[C@H](C)[C@]1(C)O  0.0
C=C(C)[C@](C)(O)[C@H](O)CC  10.2
CC[C@@H](O)[C@@]1(C)OC1(C)C  14.9